Isomers by computed energy, kJ/mol (gas phase, electronic energies; best shapes found; ±1.5 kJ/mol)

isomer,energy
CC(F)CBr,0
CC(Br)CF,6
FCCCBr,11